Computed reactions, easiest found (electronic energies, gas phase; relative to separate molecules; products apart, ions in contact)

C1=COCOC=1

| product | reaction energy (kcal/mol) | barrier (kcal/mol) | kind |
|---|---|---|---|
| C#CCOC=O | -40 ± 1 | 49 ± 1 |  |

N=C[Si@@H]1C[C@@H](F)CO1

| product | reaction energy (kcal/mol) | barrier (kcal/mol) | kind |
|---|---|---|---|
| C=CCO[SiH](F)C=N | -29 ± 1 | 38 ± 1 |  |
| FC1CO[SiH2]C1.[C-]#[NH+] | 27 ± 1 | 52 ± 1 |  |
| F.N=C[SiH]1C=CCO1 | 12 ± 1 | 57 ± 1 | loss of hydrogen fluoride |
| F.N=C[SiH]1CC=CO1 | 11 ± 1 | 64 ± 1 | loss of hydrogen fluoride |
| F[C@H]1CO[Si@@]2(CN2)C1 | -1 ± 1 | 77 ± 1 |  |
| C[C@@H](F)CO[Si@@H]1C=N1 | 22 ± 1 | 78 ± 1 |  |

C1=C2NOCC1OCO2

| product | reaction energy (kcal/mol) | barrier (kcal/mol) | kind |
|---|---|---|---|
| C=O.O=C1C=CCON1 | -46 ± 1 | 5 ± 1 | retro-[4+2] cycloaddition |
| C=O.N=C1C=COCO1 | -70 ± 1 | 7 ± 1 | retro-[4+2] cycloaddition |
| OCOC1C=C=NOC1 | -1 ± 1 | 48 ± 1 |  |
| C1O[C@@H]2[C@@H]3[C@@H](CON32)O1 | -31 ± 1 | 58 ± 1 |  |

O=NC1[SiH2]C1=O

| product | reaction energy (kcal/mol) | barrier (kcal/mol) | kind |
|---|---|---|---|
| O=C1C=NO[SiH2]1 | -72 ± 1 | 11 ± 1 | [1,3] shift of a group |
| O=C=C[SiH2]N=O | -40 ± 2 | 20 ± 2 |  |

ClC1OCCO1.N=C(F)C=O

| product | reaction energy (kcal/mol) | barrier (kcal/mol) | kind |
|---|---|---|---|
| Cl.N=C(F)C(=O)C1OCCO1 | -3 ± 1 | 52 ± 1 |  |

C/C([O-])=C/P(C)C

| product | reaction energy (kcal/mol) | barrier (kcal/mol) | kind |
|---|---|---|---|
| [CH-]=C(C)OP(C)C | 40 ± 1 | 43 ± 1 | [1,3] shift of a group |

C#CC(=O)C(=O)/C=C\CO

| product | reaction energy (kcal/mol) | barrier (kcal/mol) | kind |
|---|---|---|---|
| O=C=C=CC(C=C=O)CO | 1 ± 1 | 40 ± 1 | [3,3] sigmatropic shift |
| C#CC=O.O=C=C/C=C/O | 25 ± 1 | 64 ± 1 |  |
| C#CC(=O)C(=O)C=C=C.O | 22 ± 1 | 72 ± 1 | loss of water |
| C#CC(=O)C(=O)C=C.C=O | 20 ± 1 | 98 ± 1 | loss of formaldehyde |

C=C(S)NCC.NCC(=O)S

| product | reaction energy (kcal/mol) | barrier (kcal/mol) | kind |
|---|---|---|---|
| CC/[NH+]=C(/C)S.NCC(=O)[S-] | -7 ± 1 | 10 ± 1 | hydrogen transfer between molecules |
| CCNC(=S)CC(O)(S)CN | -29 ± 1 | 15 ± 1 | addition |